Loss of methanethiol: 6 computed examples (gas phase, no zero-point energy; products apart; closed-shell steps only)

(reaction energy, barrier; kcal/mol)
C=NO/C(=N/C)C(C)(O)SC → C=NO/C(=N/C)C(C)=O.CS: 10.8 ± 0.8, 47.5 ± 0.8
C=C(SC)SC(C)Br → C#CSC(C)Br.CS: 40.7 ± 0.6, 85.6 ± 2.1
CNC(C)(F)SC → C/N=C(/C)F.CS: 14.9 ± 0.5, 53.0 ± 0.5
C=NO/C(=N/C)C(C)(O)SC → C=NO/C(=N/C)C(=C)O.CS: 21.4 ± 0.8, 57.6 ± 2.1
C=C(C)SC(O)(CN)SC → C=C(C)SC(=O)CN.CS: 6.0 ± 0.7, 44.1 ± 0.7
C=NO/C(=N/C)C(C)(O)SC → C=NO/C(N=C)=C(/C)O.CS: 17.1 ± 0.8, 54.9 ± 0.8